Loss of carbon dioxide, calculated (gas phase, no zero-point energy; products apart; closed-shell steps only; machine-learned potential, ±1.8 kJ/mol)

reaction energy in kJ/mol
- O=C(O)C1C=CCOO1 → O=C/C=C\CO.O=C=O: -259
- O=C1O[C@H]2[SiH2][C@H]2O1 → O=C=O.O=CC=[SiH2]: -58
- O=C(O)C1C=CCOO1 → C1=COOCC1.O=C=O: -38
- NCC(=O)OP → NCP.O=C=O: -5